Calculated reaction energies (electronic energies, gas phase; reactants and products apart; closed-shell steps only; machine-learned potential)

{
 "reactant": "C=COCc1ccncc1",
 "reactions_kcal_mol": [
  {
   "product": "C=C1C=CN=CC1CC=O",
   "reaction_energy": 11.4,
   "error": 0.7,
   "type": "[3,3] sigmatropic shift"
  },
  {
   "product": "C1=N[C@@H]2C=C3CO[C@@H]2C[C@@H]13",
   "reaction_energy": 58.3,
   "error": 0.7
  },
  {
   "product": "C=C1OCC2=CCN=CC12",
   "reaction_energy": 15.1,
   "error": 0.7
  },
  {
   "product": "C1=CC2C=C(CC=N2)CO1",
   "reaction_energy": 46.3,
   "error": 0.8
  }
 ]
}

---

{
 "reactant": "N#Cc1ccc(CO/C=C/C2CO2)cc1",
 "reactions_kcal_mol": [
  {
   "product": "C=C1C=CC(C#N)=C[C@@H]1[C@H](C=O)[C@@H]1CO1",
   "reaction_energy": 15.0,
   "error": 1.1,
   "type": "[3,3] sigmatropic shift"
  },
  {
   "product": "N#Cc1ccc(CO/C=C/CC=O)cc1",
   "reaction_energy": -21.6,
   "error": 1.1
  },
  {
   "product": "N#Cc1ccc(COC/C=C\\C=O)cc1",
   "reaction_energy": -19.2,
   "error": 1.1
  }
 ]
}

---

{
 "reactant": "C=C1N2COC12C",
 "reactions_kcal_mol": [
  {
   "product": "C=NC(=C)C(C)=O",
   "reaction_energy": -48.0,
   "error": 0.5
  },
  {
   "product": "C=C1N=C1C.C=O",
   "reaction_energy": 6.9,
   "error": 0.5,
   "type": "retro-[2+2] cycloaddition"
  }
 ]
}

---

{
 "reactant": "NN1C=C(O)C(=C=S)S1",
 "reactions_kcal_mol": [
  {
   "product": "N/N=C/C(O)=C1\\SC1=S",
   "reaction_energy": -8.4,
   "error": 0.6,
   "type": "[1,5] shift of a group"
  },
  {
   "product": "N/N=C\\C(O)=C1/SC1=S",
   "reaction_energy": -5.0,
   "error": 0.6,
   "type": "[1,5] shift of a group"
  },
  {
   "product": "NN1C=C(O)C([S-])=C=[S+]1",
   "reaction_energy": 7.5,
   "error": 0.6,
   "type": "[1,2] shift of a group"
  },
  {
   "product": "NC(=S)c1sncc1O",
   "reaction_energy": -79.4,
   "error": 0.6,
   "type": "[1,5] shift of a group"
  }
 ]
}

---

{
 "reactant": "OCCCO/C=C/Cl",
 "reactions_kcal_mol": [
  {
   "product": "C=CCO.O=CCCl",
   "reaction_energy": 8.6,
   "error": 0.6
  },
  {
   "product": "C=CCO.O/C=C/Cl",
   "reaction_energy": 17.1,
   "error": 0.6
  },
  {
   "product": "C=CCO/C=C/Cl.O",
   "reaction_energy": 13.0,
   "error": 0.6,
   "type": "loss of water"
  },
  {
   "product": "OCCC[OH+]/C=[C-]/Cl",
   "reaction_energy": 78.1,
   "error": 0.6,
   "type": "[1,3] hydrogen shift"
  },
  {
   "product": "ClC1COCCCO1",
   "reaction_energy": -13.0,
   "error": 0.6
  },
  {
   "product": "O[C@@H](Cl)[C@H]1CCCO1",
   "reaction_energy": -24.0,
   "error": 0.6
  },
  {
   "product": "C#COCCCO.Cl",
   "reaction_energy": 37.9,
   "error": 0.6,
   "type": "loss of hydrogen chloride"
  },
  {
   "product": "O[C@@H]1CCO[C@@H]1CCl",
   "reaction_energy": -21.6,
   "error": 0.6
  }
 ]
}

---

{
 "reactant": "C=COCC1CC1",
 "reactions_kcal_mol": [
  {
   "product": "C=C1CC1.CC=O",
   "reaction_energy": 17.6,
   "error": 0.3,
   "type": "loss of acetaldehyde"
  },
  {
   "product": "C=COC/C=C/C",
   "reaction_energy": -6.9,
   "error": 0.3
  },
  {
   "product": "C=COCC(=C)C",
   "reaction_energy": -7.8,
   "error": 0.3
  },
  {
   "product": "C=CO/C=C/CC",
   "reaction_energy": -6.7,
   "error": 0.3
  },
  {
   "product": "C[C@@H]1OC[C@@H]2C[C@@H]21",
   "reaction_energy": -19.2,
   "error": 0.3
  },
  {
   "product": "C1C[C@@H]2C[C@@H]2CO1",
   "reaction_energy": -15.1,
   "error": 0.3
  }
 ]
}

---

{
 "reactant": "FC(F)(F)/C=C\\OCOC(F)(F)F",
 "reactions_kcal_mol": [
  {
   "product": "O=CC(COC(F)(F)F)C(F)(F)F",
   "reaction_energy": -18.1,
   "error": 0.9,
   "type": "[1,3] shift of a group"
  },
  {
   "product": "C=O.FC(F)(F)/C=C\\OC(F)(F)F",
   "reaction_energy": 13.9,
   "error": 0.9,
   "type": "loss of formaldehyde"
  },
  {
   "product": "F.FC(F)=C=COCOC(F)(F)F",
   "reaction_energy": 41.4,
   "error": 0.9,
   "type": "loss of hydrogen fluoride"
  },
  {
   "product": "F[C@@H]1OCOC(F)(F)[C@H]1C(F)(F)F",
   "reaction_energy": -18.6,
   "error": 0.9
  }
 ]
}

---

{
 "reactant": "O=C(CC1CC1)OP(=O)(O)O",
 "reactions_kcal_mol": [
  {
   "product": "O=C(CC1CC1)OP(=O)([O-])[OH2+]",
   "reaction_energy": 30.5,
   "error": 0.8,
   "type": "[1,3] hydrogen shift"
  },
  {
   "product": "C=CCCC(=O)OP(=O)(O)O",
   "reaction_energy": -5.8,
   "error": 0.8
  },
  {
   "product": "C=C(C)CC(=O)OP(=O)(O)O",
   "reaction_energy": -8.1,
   "error": 0.8
  },
  {
   "product": "C1=CC1.C=C(O)OP(=O)(O)O",
   "reaction_energy": 77.6,
   "error": 0.8
  }
 ]
}

---

{
 "reactant": "O/C(Cl)=C(\\S)OC1CC1",
 "reactions_kcal_mol": [
  {
   "product": "O/C(Cl)=C(\\[S-])[OH+]C1CC1",
   "reaction_energy": 36.1,
   "error": 0.7,
   "type": "[1,3] hydrogen shift"
  },
  {
   "product": "Cl.O=C=C(S)OC1CC1",
   "reaction_energy": 17.0,
   "error": 0.6,
   "type": "loss of hydrogen chloride"
  },
  {
   "product": "C1=CC1.O=C(S)C(O)Cl",
   "reaction_energy": 23.5,
   "error": 0.6
  }
 ]
}

---

{
 "reactant": "O=C(O)C/C=C\\OCc1ccccc1",
 "reactions_kcal_mol": [
  {
   "product": "O=C(O)/C=C/[C@@H]1OC[C@H]2C=CC=C[C@@H]21",
   "reaction_energy": 20.1,
   "error": 0.6
  }
 ]
}

---

{
 "reactant": "CC(=O)OP(=O)(O)O.N",
 "reactions_kcal_mol": [
  {
   "product": "CC(N)=O.O=P(O)(O)O",
   "reaction_energy": -4.2,
   "error": 0.6
  },
  {
   "product": "C=C(O)OP(=O)(O)O.N",
   "reaction_energy": 27.4,
   "error": 0.6
  },
  {
   "product": "CC(N)(O)OP(=O)(O)O",
   "reaction_energy": -5.0,
   "error": 0.6,
   "type": "addition"
  }
 ]
}

---

{
 "reactant": "C[C@@H]1O[C@]2(C)CSN12",
 "reactions_kcal_mol": [
  {
   "product": "C/C=N\\SCC(C)=O",
   "reaction_energy": -26.8,
   "error": 0.6
  }
 ]
}